Addition, calculated (gas phase, electronic energies; relative to separate molecules; closed-shell steps only)

barrier, reaction energy in kcal/mol
CC(S)=C(O)O.CC1=C(N)S1 → C[C@@H]1S[C@@]1(N)[C@@](C)(S)C(=O)O: 8.8 ± 0.8, -69.7 ± 0.8
C=C=NCCl.CNC1=C(N)C1 → C=C(/N=C/Cl)[C@@]1(NC)C[C@@H]1N: 16.0 ± 0.8, -54.7 ± 0.8
CC(N)=C=C=S.F/C(Br)=C\S → CC(N)=C=C(S)S/C=C(\F)Br: 25.6 ± 0.8, -9.2 ± 0.8
C=C(C)/C=C/Br.C=CPC(=O)Cl → C=CPC(O)(Cl)CC(=C)/C=C/Br: 34.6 ± 0.9, -5.1 ± 0.8
C/N=N/C(O)Br.CC1C=C(N)S1 → CNN([C@@H](O)Br)[C@H]1C(=N)S[C@@H]1C: 35.7 ± 0.9, -24.6 ± 0.8
COO.O=C=O → COOC(=O)O: 45.6 ± 0.2, +4.0 ± 0.2
F.O=C=O → O=C(O)F: 46.6 ± 0.3, +10.6 ± 0.3
COC(F)C=N.NC1(S)COP1 → CO[C@@H](F)[C@@H](N)N[C@@]1(S)COP1: 51.3 ± 0.8, -17.8 ± 0.8
CC/N=C/BN.COC(=N)Cl → CC/N=C/BNC(N)(Cl)OC: 60.6 ± 0.8, -7.0 ± 0.8
C=COC.O=C=O → C=COCC(=O)O: 85.8 ± 0.3, +7.5 ± 0.3